Isomers, calculated energies in kcal/mol (gas phase, electronic energies; best shapes found; ±0.6 kcal/mol)

isomer,energy
C=C(F)C1(C)[NH+]=[Si-]1,0.0
C=C(F)C(=C)[NH+]=[SiH-],0.5
C=C1C[C-]1/[NH+]=[SiH]\F,5.5
C=C(F)[C-]1C[SiH]=[NH+]1,6.1

---

isomer,energy
C/N=C(\SC)C(=S)OC,0.0
C/N=C1\SC1(OC)SC,13.0
C=N/C(SC)=C(/S)OC,13.7

---

isomer,energy
CO/C=C(\O)P(O)OC,0.0
CO/C=C(\OC)P(O)O,1.2
COC/C(OC)=[P+](\[O-])O,17.2
C=[O+][CH-]C(OC)P(O)O,50.5

---

isomer,energy
CC(=O)C(C(=N)N)C(=O)Cl,0.0
CC(=O)C(Cl)(C=O)C(=N)N,10.9
CC(=O)C1=C(N)NOC1Cl,35.1
C/C(O)=C1/C(=N)NOC1Cl,40.5

---

isomer,energy
NC1(N)CCCC1=S,0.0
N=C(N)CCCC=S,8.9
NC(N)=CCCC=S,17.5
C=CCC(N)(N)C=S,24.0
N=C(N)CCC[C]S,54.8

---

isomer,energy
CC/C(=C\S)C(C)=O,0.0
CC/C(C=S)=C(\C)O,0.5
CCC(C=S)C(C)=O,5.2
C=CC(CS)C(C)=O,6.9
CCC1=CSC1(C)O,14.4
CCC1=CSOC1C,17.6
CCC1=C(C)OC1S,26.7